Computed reactions, easiest found (gas phase, no zero-point energy; products apart; ±0.7 kcal/mol)

{
 "reactant": "C#CC(=N)C(=O)OC(C)O",
 "reactions_kcal_mol": [
  {
   "product": "C#CC(=N)C(=O)O.CC=O",
   "barrier": 21.1,
   "reaction_energy": 15.7,
   "type": "loss of acetaldehyde"
  },
  {
   "product": "C#CC(=N)C(=O)O.C=CO",
   "barrier": 46.4,
   "reaction_energy": 24.9
  },
  {
   "product": "C#CC(=N)C(=O)OC=C.O",
   "barrier": 80.7,
   "reaction_energy": 25.7,
   "type": "loss of water"
  }
 ]
}